[1,4] hydrogen shift, calculated (electronic energies, gas phase; closed-shell steps only)

(barrier, reaction energy; kJ/mol)
- CN1CCN=C1O → [CH2-][N+]1=C(O)NCC1: 404 ± 2, 229 ± 2
- CCC(Cl)=C=C(O)NP → CC/C(Cl)=C\[C-](O)[NH+]=P: 78 ± 3, -41 ± 3
- NN=C=C=C=C(N)CCl → [NH-]C(=C=CC#[N+]N)CCl: 256 ± 3, 134 ± 3
- CCC(C)(Cl)N(O)C=C=S → CCC(C)(Cl)[N+](=O)/C=C/[S-]: 133 ± 9, -60 ± 3
- CO/C=C(/O)C=N → CO/C=C(/[O-])C=[NH2+]: 85 ± 2, 76 ± 2
- CC1CCCC(=C=C=S)C1=O → CC1CCC=C(C#C[S-])C1=[OH+]: 321 ± 3, 83 ± 3
- CC1C/C(=C\Cl)N(O)C1 → CC1CC(CCl)=[N+]([O-])C1: 120 ± 3, -30 ± 3
- C/C=C1/CCNC1=O → CCC1=C([O-])[NH+]=CC1: 340 ± 3, 144 ± 2
- C=C(C(Br)PC)N(C)O → CPC(Br)/C(C)=[N+](\C)[O-]: 126 ± 3, -27 ± 3
- COC(C)(F)OC(S)=C=N → COC(C)(F)OC([S-])=C=[NH2+]: 164 ± 3, 29 ± 3
- N#CCC(=O)C1CO1 → N#C/C=C(/[O-])C1C[OH+]1: 219 ± 2, 178 ± 2
- C=C/C(=C/CC)OC → C=C[C-](CCC)[O+]=C: 248 ± 1, 164 ± 8